Easiest reactions found, calculated (gas phase, no zero-point energy; reactants and products apart; closed-shell steps only; from a machine-learned potential)

From C=C=C(O)C(=C)N(C)CC=O
1. C=C=C([O-])/C(C)=[N+](\C)CC=O; barrier 151 ± 3 kJ/mol   ΔE 71 ± 3 kJ/mol  ([1,4] hydrogen shift)
2. C=C=C(O)/C(C)=[N+](C)/C=C/[O-]; barrier 184 ± 3 kJ/mol   ΔE 58 ± 3 kJ/mol  ([1,4] hydrogen shift)
3. C=C1C(O)=C2COC1CN2C; barrier 192 ± 3 kJ/mol   ΔE 85 ± 3 kJ/mol
4. C#C/C(O)=C(/C)N(C)CC=O; barrier 279 ± 3 kJ/mol   ΔE 12 ± 3 kJ/mol  ([1,5] hydrogen shift)


From C=C(C=S)C(C)(O)OC
1. C/C(O)=C(/C)C=S.C=O; barrier 173 ± 3 kJ/mol   ΔE 26 ± 3 kJ/mol  (loss of formaldehyde)
2. C=C(C=S)C(C)=O.CO; barrier 184 ± 3 kJ/mol   ΔE 42 ± 3 kJ/mol  (loss of methanol)
3. C=C=CS.COC(C)=O; barrier 189 ± 3 kJ/mol   ΔE 55 ± 3 kJ/mol
4. CC1(O)OCC/C1=C\S; barrier 256 ± 9 kJ/mol   ΔE -79 ± 3 kJ/mol
5. CO[C@@]1(C)O[C@]1(C)C=S; barrier 299 ± 3 kJ/mol   ΔE 50 ± 3 kJ/mol
6. C=C(C=S)C(=C)OC.O; barrier 322 ± 3 kJ/mol   ΔE 70 ± 3 kJ/mol  (loss of water)
7. C=CC=S.COC(C)=O; barrier 332 ± 3 kJ/mol   ΔE -16 ± 3 kJ/mol
8. C.C=C(C=S)C(=O)OC; barrier 333 ± 3 kJ/mol   ΔE -20 ± 3 kJ/mol  (loss of methane)


From C#CC([SiH3])(S)OC
1. C#CC([SiH3])=S.CO; barrier 160 ± 2 kJ/mol   ΔE 52 ± 2 kJ/mol  (loss of methanol)
2. C=C=C([SiH3])S.C=O; barrier 183 ± 2 kJ/mol   ΔE 7 ± 2 kJ/mol  (loss of formaldehyde)
3. C#CC(OC)[SiH2]S; barrier 195 ± 2 kJ/mol   ΔE -101 ± 2 kJ/mol
4. C=C1SC1([SiH3])OC; barrier 248 ± 2 kJ/mol   ΔE -58 ± 2 kJ/mol


From COC(O)C1=CCN1
1. C=CC(=N)C(O)OC; barrier 126 ± 2 kJ/mol   ΔE -78 ± 2 kJ/mol  (ring opening)
2. CO.O=CC1=CCN1; barrier 194 ± 2 kJ/mol   ΔE 54 ± 2 kJ/mol  (loss of methanol)


From C=COC[C@@H](C)[C@H](C)N
1. C[C@@H]1COCCN[C@H]1C; barrier 283 ± 3 kJ/mol   ΔE -36 ± 3 kJ/mol
2. C.C=COCC(C)C=N; barrier 360 ± 9 kJ/mol   ΔE 63 ± 3 kJ/mol  (loss of methane)
3. C=COCCC.CC=N; barrier 427 ± 3 kJ/mol   ΔE 73 ± 3 kJ/mol


From BrC1C=C[C]S1.N=C(F)CF
1. FC/C(F)=N/[C@@H]1C=C[C@H](Br)S1; barrier 55 ± 3 kJ/mol   ΔE -230 ± 3 kJ/mol  (addition)


From C=C(O)[C@@H](C)[C@@H](C)ONC
1. C=C(O)[C@@H](C)[C@@H](C)O.C=N; barrier 262 ± 3 kJ/mol   ΔE -68 ± 3 kJ/mol
2. C/C=C(/C)O.C=CONC; barrier 277 ± 3 kJ/mol   ΔE 108 ± 3 kJ/mol
3. C#C[C@@H](C)[C@@H](C)ONC.O; barrier 366 ± 3 kJ/mol   ΔE 134 ± 3 kJ/mol  (loss of water)


From C=NSC(C)(Cl)C(Cl)=C=NN
1. C=C(Cl)C(Cl)=C=NN.CN=S; barrier 253 ± 3 kJ/mol   ΔE 157 ± 9 kJ/mol
2. C=NSC(C)(Cl)/C(Cl)=C\N=N; barrier 253 ± 3 kJ/mol   ΔE -19 ± 3 kJ/mol  ([1,3] hydrogen shift)
3. C=NS[C@@](C)(Cl)[C@H](Cl)C#[N+][NH-]; barrier 258 ± 3 kJ/mol   ΔE 37 ± 3 kJ/mol  ([1,4] hydrogen shift)


From BC(O)C#C.PSC1=NCC1
1. B[C@@H](O)/C=C/[C@]1(SP)CC=N1; barrier 152 ± 4 kJ/mol   ΔE -160 ± 3 kJ/mol  (addition)


From CN1SCC2CN21
1. C/N=S1/CC2CN21; barrier 184 ± 9 kJ/mol   ΔE 90 ± 2 kJ/mol  ([1,2] shift of a group)
2. [CH2-][N+]1=CCSN1C; barrier 201 ± 2 kJ/mol   ΔE 114 ± 2 kJ/mol  (ring opening)
3. C=C1CSN(C)N1; barrier 211 ± 3 kJ/mol   ΔE -40 ± 2 kJ/mol
4. C[NH+]1SCC2[CH-]N21; barrier 258 ± 2 kJ/mol   ΔE 253 ± 2 kJ/mol  (hydrogen shift)
5. C=NSCC1CN1; barrier 274 ± 2 kJ/mol   ΔE -48 ± 2 kJ/mol
6. CNN1CC1C=S; barrier 290 ± 2 kJ/mol   ΔE 23 ± 2 kJ/mol


From C/N=C\Cl.CN(N)CBr
1. C/N=C\NN(C)CBr.Cl; barrier 103 ± 3 kJ/mol   ΔE -11 ± 3 kJ/mol
2. CNC(Cl)NN(C)CBr; barrier 255 ± 3 kJ/mol   ΔE -48 ± 3 kJ/mol  (addition)
3. CN[C@@H](Cl)[C@H](Br)N(C)N; barrier 365 ± 3 kJ/mol   ΔE -69 ± 3 kJ/mol  (addition)


From C[C@@H](Br)[C@H]1N=CC[C@]12C=N2
1. C[C@@H](Br)[C@H]1N=CCC1=C=N; barrier 203 ± 3 kJ/mol   ΔE -70 ± 3 kJ/mol
2. C[C@@H](Br)[C@H]1N=CC=C1C=N; barrier 269 ± 3 kJ/mol   ΔE -121 ± 3 kJ/mol